Isomers by computed energy, kcal/mol (gas phase, no zero-point energy; best shapes found; machine-learned potential, ±0.6 kcal/mol)

[O-]CCC([SiH3])Cl < OCC[C-]([SiH3])Cl < O[CH-]CC([SiH3])Cl
0, 2, 32

CC(C)(SN)C1=C(F)CS1 < C=C(F)C(=S)C(C)(C)SN < CC(C)=C=C(F)CSSN < CC1(C)SN/C1=C(/F)CS
0, 1, 7, 9

C/N=C\[BH-](C#[O+])SCS < OC12CN=C[BH-]1[SH+]CS2 < C=NCC(=O)BSCS < O=C1CN=C[BH-]1[SH+]CS < O=C1CNC=[B-]1[SH+]CS
0, 4, 6, 13, 20

CC(=O)OC(Cl)CC[O-] < CC(=O)O[C-](Cl)CCO < CC(=O)OC(Cl)C[CH-]O
0, 10, 36